Computed barriers for different R in [R]CC(=O)O with vinyl alcohol (addition) (gas phase, electronic energies; relative to separate molecules; lowest routes found)

R = aminomethyl: C=CO.NCCC(=O)O → NCCC(O)(O)CC=O

barrier, reaction energy (eV)
R = bromo, 0.96 ± 0.02, -0.46 ± 0.02
R = acetyl, 1.00 ± 0.02, -0.49 ± 0.02
R = ethynyl, 1.07 ± 0.02, -0.51 ± 0.02
R = carboxymethyl, 1.10 ± 0.02, -0.41 ± 0.02
R = methylthio, 1.10 ± 0.03, -0.43 ± 0.03
R = methylsulfinyl, 1.12 ± 0.03, -0.46 ± 0.03
R = H, 1.12 ± 0.01, -0.37 ± 0.01
R = ethyl, 1.14 ± 0.02, -0.28 ± 0.02
R = cyanomethyl, 1.18 ± 0.03, -0.42 ± 0.03
R = aminomethyl, 1.19 ± 0.03, -0.34 ± 0.03
R = acetamido, 1.19 ± 0.03, -0.49 ± 0.03
R = carbamoyl, 1.28 ± 0.03, -0.49 ± 0.03
R = methylsulfonyl, 1.28 ± 0.03, -0.48 ± 0.03